Calculated reactions (electronic energies, gas phase; relative to separate molecules; from a machine-learned potential, ±0.8 kcal/mol)

Reactions of C=C1N=C=NC(C)O1

| product | barrier (kcal/mol) |
|---|---|
| C/C=N/C#N.C=C=O | 21 |

* * *

Reactions of C1=CNOCC1.C=NCN(C)S

| product | barrier (kcal/mol) |
|---|---|
| CN(S)/C=N/CC1CCCON1 | 38 |
| CN(S)/C=N\CC1CCONC1 | 41 |